Partners for CC(=O)CC1=CC(=O)OC1=O: lowest computed barriers found (gas phase, no zero-point energy; relative to separate molecules; machine-learned potential, ±0.9 kcal/mol)

| partner | products | barrier (kcal/mol) | reaction energy (kcal/mol) |
|---|---|---|---|
| formonitrile oxide | CC(=O)C[C@@]12ON=C[C@@H]1C(=O)OC2=O | 10 | -42 |
| hydrogen bromide | CC(=O)CC1=CC(O)(Br)OC1=O | 20 | 0 |
| pyridine | CC(=O)C[C@@]12C(=O)OC(=O)[C@@H]1[C@@H]1C=C[C@H]2N=C1 | 24 | -7 |
| aniline | CC(=O)C[C@@]12C(=O)OC(=O)[C@@H]1[C@H]1C=C[C@@H]2C(N)=C1 | 26 | -3 |
| nitric acid | CC(=O)C[C@@]12ON(O)O[C@@H]1C(=O)OC2=O | 33 | -3 |
| acetic acid | CC(=O)C[C@@H]1C(=O)OC(=O)[C@H]1OC(C)=O | 34 | -11 |
| silane | CC(CC1=CC(=O)OC1=O)O[SiH3] | 35 | -39 |
| hydrogen sulfide | CC(=O)CC1=CC(O)(S)OC1=O | 38 | 0 |
| hydroxylamine | CC(=O)C/C(=C/C(=O)ON)C(=O)O | 38 | -9 |